Computed reactions and their energies (gas phase, no zero-point energy; reactants and products apart; closed-shell steps only)

product, reaction energy (kJ/mol)

From C#CNC/C(CC=O)=N\C
C/N=C1\CN=C=CC(O)C1	-26 ± 3
C#CN.C=NC(=C)CC=O	81 ± 3
C=NC1(CC=O)C=CNC1	-134 ± 3
C#CNCC(/C=C\O)=N\C	-8 ± 3


From C=C1/C(=C\SBr)C1C
CC1C(C=S)=C1CBr	4 ± 2


From N=C=NP=O.O=C=CN=C=S
N=C(NP=O)N(C#[S+])C#C[O-]	115 ± 3


From C=N/C(=C\C)C(N)(CC)OC
C=C/C(=N\C)C(N)(CC)OC	-4 ± 3
CCC(N)(OC)C1=NCCC1	-97 ± 3
C=N[C]CC.CCC(=N)OC	139 ± 3


From CNC1(ON)CO1
C/N=C(/CO)ON	-69 ± 2
CNC(=O)OCN	-352 ± 2
C/N=C1\CO1.NO	94 ± 2
C/N=C(/OC)ON	-59 ± 2


From C=C1CCCN1.N=C1C=C=NC1
N=C1CN=CC1CC1=NCCC1	-386 ± 9
CC1(C2=CC(=N)C=N2)CCCN1	-354 ± 9


From N#CNOC1CC(=O)SS1
N=C=N.O=C1CC(=O)SS1	-155 ± 3
N=C=NSSC(=O)CC=O	-91 ± 3
N#CNO.O=c1ccss1	33 ± 3
N#CN1O[C@@H]2C[C@@]1(O)SS2	53 ± 3


From CC(=S)C(=O)C(F)=C=O
CC(=S)C1=C(F)C(=O)O1	13 ± 3
C=C1SC1(O)C(F)=C=O	93 ± 3
C=C(S)C(=O)C(F)=C=O	4 ± 3
CC1=[S+]C([O-])=C(F)C1=O	-29 ± 3


From C=C(C=C=C=N)CO
C=C(/C=C/C#N)CO	-160 ± 2


From C#C[C@@](C)(C=C)[C@@H](C)CC
C#C/C(C)=C\C.C/C=C\C	68 ± 2
C#C/C(C)=C\C.C=CCC	74 ± 2
C=C[C@]1(C)C(=C)CC[C@@H]1C	-127 ± 2


From C/C(=C/N)C(=O)S
C/C(C=N)=C(/O)S	52 ± 2
CC(C=N)C(=O)S	41 ± 2


From CC(N)=C=CC(=O)F
CC(=[NH2+])C=C=C([O-])F	96 ± 2
C=C([NH3+])/[C-]=C\C(=O)F	232 ± 2